Isomers by computed energy, kcal/mol (gas phase, no zero-point energy; best shapes found)

| isomer | energy |
|---|---|
| CS/C=C\C=C=C(C)C=O | 0.0 |
| CC#C/C=C\C(C=O)SC | 4.6 ± 0.7 |
| CSC1CC=C=C(C)C1=O | 9.1 ± 0.7 |
| CC#C[C@H]1C[C@@]1(C=O)SC | 9.9 ± 0.7 |
| C=C=C=CCC(C=O)SC | 18.5 ± 0.7 |
| CS[C@H]1[C@H]2C=C=C(C)[C@@H]1O2 | 53.8 ± 0.7 |

---

| isomer | energy |
|---|---|
| NC(=O)COCOCC=O | 0.0 |
| NC(=O)COCO/C=C/O | 8.8 ± 0.7 |
| N=C(O)COCOCC=O | 12.7 ± 0.7 |
| N/C(O)=C\OCOCC=O | 25.5 ± 0.7 |

---

| isomer | energy |
|---|---|
| O=CCCC=O | 0.0 |
| OC1CC=CO1 | 3.1 ± 0.2 |
| O=CC/C=C\O | 7.0 ± 0.2 |
| O=C[C@H]1C[C@H]1O | 15.3 ± 0.3 |

---

| isomer | energy |
|---|---|
| NCC1=COC(O)C1 | 0.0 |
| NCC(C=O)/C=C/O | 7.1 ± 0.6 |
| NC[C@H]1[C@H](O)[C@@H]1C=O | 15.7 ± 0.6 |
| O/C=C/[C@H]1CN[C@H]1O | 18.6 ± 0.6 |

---

| isomer | energy |
|---|---|
| C/C=C\NC=O | 0.0 |
| NC1C=CCO1 | 12.9 ± 0.4 |
| NC1(C=O)CC1 | 18.3 ± 0.4 |
| C=CC(N)C=O | 18.7 ± 0.4 |
| C=C/C(N)=C\O | 22.0 ± 0.4 |
| C[C@H]1N[C@@H]1C=O | 23.3 ± 0.4 |
| N[C@H]1C=C[C@H]1O | 32.7 ± 0.4 |
| C=CC(=[NH2+])C[O-] | 64.2 ± 0.5 |
| C=[C-]C([NH3+])C=O | 82.3 ± 0.4 |

---

| isomer | energy |
|---|---|
| O=C(O)CBr | 0.0 |
| O=C(Br)CO | 13.0 ± 0.3 |
| O/C=C(/O)Br | 30.5 ± 0.4 |